Calculated reactions, lowest barriers found (gas phase, electronic energies; reactants and products apart; closed-shell steps only; from a machine-learned potential)

CC1OC12CC2.CS[C@@H]1C[C@H]1N
* C/[S+]=C/C[C@H](N)C1([C@@H](C)[O-])CC1, barrier 75.3 ± 2.2 kcal/mol, energy change 19.5 ± 2.2 kcal/mol

N#CC1=N[C@@H](O)[C@@H](Cl)C1
* N#CC(=N)CC(Cl)C=O, barrier 55.0 ± 0.6 kcal/mol, energy change 8.3 ± 0.6 kcal/mol
* Cl.N#CC1=NC(O)C=C1, barrier 58.2 ± 0.6 kcal/mol, energy change 17.6 ± 0.6 kcal/mol  (loss of hydrogen chloride)
* N#CC1=CC(Cl)C=N1.O, barrier 61.7 ± 0.6 kcal/mol, energy change 16.9 ± 0.6 kcal/mol  (loss of water)
* N#C[C-]1CC(Cl)C(O)=[NH+]1, barrier 70.4 ± 0.6 kcal/mol, energy change 27.2 ± 0.6 kcal/mol  ([1,2] hydrogen shift)
* N#C[C@]1(/N=C\O)C[C@@H]1Cl, barrier 74.9 ± 2.1 kcal/mol, energy change 20.7 ± 0.6 kcal/mol  ([1,3] shift of a group)
* N#CC1=N[C@@H](O)C[C@H]1Cl, barrier 76.7 ± 0.7 kcal/mol, energy change 1.3 ± 0.6 kcal/mol
* N#C/C(CCCl)=N/C=O, barrier 87.3 ± 0.7 kcal/mol, energy change 7.9 ± 0.6 kcal/mol
* N=C=C1CC(Cl)C(O)=N1, barrier 102.9 ± 0.6 kcal/mol, energy change 15.6 ± 0.6 kcal/mol  ([1,5] hydrogen shift)

C/N=C\C(C)SC
* C/C=C/NC.C=S, barrier 45.1 ± 0.5 kcal/mol, energy change 29.2 ± 0.5 kcal/mol
* C=N/C=C\C.CS, barrier 61.5 ± 0.5 kcal/mol, energy change 20.2 ± 0.5 kcal/mol  (loss of methanethiol)
* C.C=N/C=C\SC, barrier 86.0 ± 0.5 kcal/mol, energy change 18.0 ± 0.5 kcal/mol  (loss of methane)

C/C=C(\C)C(=O)F
* CC1=C(F)OC1C, barrier 60.8 ± 0.5 kcal/mol, energy change 39.7 ± 0.5 kcal/mol  (ring closure (ring of 4))
* C=C/C(C)=C(\O)F, barrier 78.0 ± 0.5 kcal/mol, energy change 23.7 ± 0.5 kcal/mol  ([1,5] hydrogen shift)
* C=C1[C@@H](C)[C@]1(O)F, barrier 78.9 ± 0.5 kcal/mol, energy change 49.2 ± 0.5 kcal/mol
* CC1C/C1=C(\O)F, barrier 85.7 ± 2.1 kcal/mol, energy change 45.3 ± 0.5 kcal/mol

C=COC(=S)NC
* C=CO/C(S)=N\C, barrier 41.4 ± 0.5 kcal/mol, energy change 18.5 ± 0.5 kcal/mol  ([1,3] hydrogen shift)
* CC=O.CN=C=S, barrier 49.5 ± 0.5 kcal/mol, energy change 6.1 ± 0.5 kcal/mol  (loss of acetaldehyde)
* C=CO.CN=C=S, barrier 54.6 ± 0.5 kcal/mol, energy change 15.4 ± 0.5 kcal/mol
* CNC(=S)CC=O, barrier 67.8 ± 0.5 kcal/mol, energy change -10.2 ± 0.5 kcal/mol  ([1,3] shift of a group)

N=C(N)OC#CC(N)O
* N#CN.NC(O)C=C=O, barrier 24.5 ± 0.6 kcal/mol, energy change -15.3 ± 0.6 kcal/mol
* N.N=C(N)OC#CC=O, barrier 45.8 ± 0.6 kcal/mol, energy change 8.8 ± 0.6 kcal/mol  (loss of ammonia)
* N=C=N.NC(O)C#CO, barrier 46.3 ± 0.6 kcal/mol, energy change 20.9 ± 0.6 kcal/mol
* N=CC#COC(=N)N.O, barrier 54.1 ± 0.6 kcal/mol, energy change 10.0 ± 0.6 kcal/mol  (loss of water)

O=C1CC(C2CCC2)=NS1
* [O-]c1cc(C2CCC2)n[sH+]1, barrier 54.3 ± 0.7 kcal/mol, energy change 30.7 ± 0.7 kcal/mol  (hydrogen shift)
* [O-]C1=CC(C2CCC2)N=[S+]1, barrier 55.0 ± 0.7 kcal/mol, energy change 47.7 ± 2.1 kcal/mol  ([1,2] hydrogen shift)
* Oc1cc(C2CCC2)ns1, barrier 69.0 ± 0.7 kcal/mol, energy change 1.2 ± 0.7 kcal/mol  ([1,3] hydrogen shift)
* O=C1CC(=C2CCC2)NS1, barrier 75.7 ± 0.7 kcal/mol, energy change 14.8 ± 0.7 kcal/mol  ([1,3] hydrogen shift)
* C=C(CC)C1=NSC(=O)C1, barrier 81.7 ± 2.1 kcal/mol, energy change -8.3 ± 0.7 kcal/mol

CC[C@@]1(C)CSC[C@H]1[SiH3]
* C=C([SiH3])C(C)(CC)CS, barrier 74.2 ± 0.6 kcal/mol, energy change 19.4 ± 0.6 kcal/mol
* CCC(C)(C)C([SiH3])C=S, barrier 81.5 ± 2.1 kcal/mol, energy change 17.1 ± 0.6 kcal/mol

COC(C)(F)OCO
* C=C(OC)OCO.F, barrier 46.3 ± 0.6 kcal/mol, energy change 26.7 ± 0.6 kcal/mol  (loss of hydrogen fluoride)
* C=O.COC(C)(O)F, barrier 50.2 ± 0.6 kcal/mol, energy change 14.5 ± 0.6 kcal/mol  (loss of formaldehyde)
* CC(=O)F.COCO, barrier 58.8 ± 0.6 kcal/mol, energy change 4.7 ± 0.6 kcal/mol
* COC(C)=O.OCF, barrier 59.6 ± 0.6 kcal/mol, energy change 1.7 ± 0.6 kcal/mol
* CC(=O)OCO.CF, barrier 77.7 ± 0.6 kcal/mol, energy change -0.7 ± 0.6 kcal/mol  (loss of fluoromethane)

C=C(C)CSC1CCN1O
* C=C(C)CSC1=NCC1.O, barrier 64.9 ± 0.7 kcal/mol, energy change -24.4 ± 0.7 kcal/mol  (loss of water)
* C[C@@H]1CON2CC[C@H]2SC1, barrier 65.0 ± 0.7 kcal/mol, energy change -6.8 ± 0.7 kcal/mol
* C=C(C)CSC1CC=N1.O, barrier 68.3 ± 0.7 kcal/mol, energy change -16.9 ± 0.7 kcal/mol  (loss of water)
* C=C(C)C/[S+]=C/CCN[O-], barrier 88.8 ± 0.7 kcal/mol, energy change 34.7 ± 2.1 kcal/mol
* C=C(C)CSC(CC)N=O, barrier 97.0 ± 0.7 kcal/mol, energy change -1.6 ± 0.7 kcal/mol

CC1CN=NNC1
* C=CC.C=NN=N, barrier 60.4 ± 0.5 kcal/mol, energy change 39.6 ± 0.5 kcal/mol  (retro-[4+2] cycloaddition)
* C=CCNNN=C, barrier 72.2 ± 0.5 kcal/mol, energy change 31.1 ± 0.5 kcal/mol
* CC1C=[NH+]N[N-]C1, barrier 79.1 ± 0.5 kcal/mol, energy change 48.5 ± 0.5 kcal/mol  (hydrogen shift)

CC(=C=O)OC1(N)CC1
* C[C@@]12O[C@]1(N)CCC2=O, barrier 28.4 ± 0.7 kcal/mol, energy change -42.0 ± 0.7 kcal/mol
* CC1=C(O)NC2(CC2)O1, barrier 36.8 ± 0.7 kcal/mol, energy change -12.6 ± 0.6 kcal/mol
* CC(=O)C=O.N=C1CC1, barrier 47.9 ± 0.8 kcal/mol, energy change 8.5 ± 0.6 kcal/mol
* CC(=O)C=O.NC1=CC1, barrier 55.7 ± 0.7 kcal/mol, energy change 21.6 ± 0.6 kcal/mol
* CC(O)=C=O.N=C1CC1, barrier 63.5 ± 0.6 kcal/mol, energy change 28.9 ± 0.6 kcal/mol
* CCc1[nH+]c([O-])c(C)o1, barrier 68.0 ± 0.7 kcal/mol, energy change -38.3 ± 0.7 kcal/mol